Isomers, calculated energies in kcal/mol (gas phase, no zero-point energy; best shapes found; from a machine-learned potential, ±0.6 kcal/mol)

| isomer | energy |
|---|---|
| CC/C(=N/[SiH3])N(C)CS | 0.0 |
| C/C=C(\N[SiH3])N(C)CS | 2.0 |
| CC/C(=N/[SiH3])[NH+](C)C[S-] | 27.8 |

| isomer | energy |
|---|---|
| CCC1CCCC(=S)O1 | 0.0 |
| CC/C=C\CCC(=O)S | 6.6 |
| CC/C=C/CCC(O)=S | 7.6 |
| CCC1CCC=C(S)O1 | 7.7 |
| CC/C=C\CCC(O)=S | 8.9 |
| CCC(=O)CCCC=S | 9.5 |
| CCC(O)CCC=C=S | 24.9 |